Addition, calculated barrier and reaction energy (gas phase, electronic energies; relative to the pair in contact; machine-learned potential)

barrier, reaction energy in eV
- F.O=S(=O)(Cl)C=C1C=CC(=[N+]([O-])[O-])C=C1 → O=S(=O)(Cl)CC1(F)C=CC(=[N+]([O-])[O-])C=C1: 1.24 ± 0.05, 1.20 ± 0.05
- C/C=C/NC(C)=O.C=[N+]([O-])[O-] → CC(=O)/[NH+]=C/C(C)CN([O-])[O-]: 1.40 ± 0.03, 1.23 ± 0.10
- C=S(=O)([O-])OC.CO → COS(C)(=O)([O-])OC: 0.94 ± 0.03, 0.57 ± 0.03
- CO.[C-]#CCC1=CC1 → CO/C=[C-]/CC1=CC1: 1.24 ± 0.01, 0.17 ± 0.01